Isomers by computed energy, kcal/mol (gas phase, electronic energies; best shapes found; ±0.6 kcal/mol)

| isomer | energy |
|---|---|
| CCOC1CCOCC1 | 0.0 |
| CCO[C@@H]1CCO[C@@H]1C | 1.8 |
| C=CC(CCO)OCC | 12.2 |

| isomer | energy |
|---|---|
| C[C@@H]1C(=C=O)[C@@H]1C#N | 0.0 |
| N#CCC1CC1=C=O | 0.4 |
| N=C1C=CC1C=C=O | 8.0 |
| C=CC(=C=O)C=C=N | 8.6 |
| N=C1CCC1=C=C=O | 16.6 |
| C=C1NC(=O)C2=CC12 | 21.7 |
| N=C1C[C@@H]2C(=C=O)[C@H]12 | 23.3 |

| isomer | energy |
|---|---|
| CNC(Cl)C=C=O | 0.0 |
| CNC(Cl)C#CO | 33.1 |
| C[NH2+]C(Cl)C#C[O-] | 40.7 |

| isomer | energy |
|---|---|
| CC1CN=C(N)C1=O | 0.0 |
| C=NC(=N)/C(O)=C/C | 29.4 |
| C=NC(=[NH2+])/C([O-])=C/C | 46.3 |